Reactions found by calculation (electronic energies, gas phase; relative to separate molecules; products apart, ions in contact; closed-shell steps only; machine-learned potential)

CC(S)[C:1]#C[CH2:2][Cl:3] → CC(S)[C:1](=C=[CH2:2])[Cl:3] ([1,3] shift of a group): broken C2–Cl3; formed C1–Cl3; ΔE -1.6 ± 0.5 kcal/mol, Ea = 55.6 ± 0.5 kcal/mol

C[CH:1](S)C#C[CH2:2][Cl:3] → C[C:1](S)=C=C=[CH2:2].[ClH:3] (loss of hydrogen chloride): broken C1–H4, C2–Cl3; formed Cl3–H4; ΔE 18.7 ± 0.5 kcal/mol, Ea = 59.3 ± 0.5 kcal/mol

CC([SH:1])[C:2]#[C:3]CCl → CC1[S:1]/[C:2]1=[CH:3]/CCl (rearrangement): broken S1–H4; formed S1–C2, C3–H4; ΔE -12.5 ± 0.5 kcal/mol, Ea = 61.8 ± 0.5 kcal/mol

C[CH:1](C#[C:3]CCl)[SH:2] → C[CH:1]=C=[C:3](CCl)[SH:2] ([1,3] shift of a group): broken C1–S2; formed S2–C3; ΔE -4.3 ± 0.5 kcal/mol, Ea = 62.6 ± 2.1 kcal/mol

C[CH:1](C#C[CH2:3]Cl)[SH:2] → C[CH:1]=C=C=[CH:3]Cl.[SH2:2] (loss of hydrogen sulfide): broken C1–S2, C3–H4; formed S2–H4; ΔE 25.9 ± 0.5 kcal/mol, Ea = 65.8 ± 0.5 kcal/mol

BrC(=[S:1])[CH:2]1CO1.COC(Cl)[CH:3]=[O:4] → CO[C@@H](Cl)[C@@H:3]([S:1]/C(Br)=[C:2]1/CO1)[OH:4] (addition): broken C2–H5; formed S1–C3, H5–O4; ΔE -4.3 ± 0.8 kcal/mol, Ea = 31.0 ± 0.8 kcal/mol

C[O:3]C(Cl)C=O.S=C(Br)C1[CH2:1][O:2]1 → C[O+:3]([C@H](Cl)C=O)[CH2:1][C@H](C(=S)Br)[O-:2] (two become one): broken C1–O2; formed C1–O3; ΔE 50.2 ± 0.9 kcal/mol, Ea = 63.1 ± 0.8 kcal/mol

N#C[C@@]12C[C@@H:1]([NH2:2])[CH2:3][Si@:4]1(N)C2 → N#CC1(C[CH:1]=[CH2:3])C[Si:4]1(N)[NH2:2] (rearrangement): broken C1–N2, C3–Si4; formed N2–Si4; ΔE -7.7 ± 0.7 kcal/mol, Ea = 46.7 ± 0.7 kcal/mol

N#C[C@:1]12[Si@](N)(C[C@H](N)[CH2:2]1)[CH2:3]2 → N#C[C:1]1=[CH:2][C@@H](N)C[Si@]1(N)[CH3:3] (rearrangement): broken C1–C3, C2–H4; formed C3–H4; ΔE -24.4 ± 0.7 kcal/mol, Ea = 57.0 ± 2.1 kcal/mol

N#C[C@@]12C[C@@H](N)C[Si@:1]1([NH2:2])[CH2:3]2 → N#C[C@@]1([CH3:3])C[C@@H](N)C[Si:1]1=[NH:2] (rearrangement): broken Si1–C3, N2–H4; formed C3–H4; ΔE 13.2 ± 0.7 kcal/mol, Ea = 64.8 ± 0.7 kcal/mol

N#C[C@@:1]12C[C@@H](N)[CH2:2][Si@:3]1(N)C2 → N#C[C@@H:1]1C[C@@H](N)[CH:2]=[Si:3](N)C1 (rearrangement): broken C1–Si3, C2–H4; formed C1–H4; ΔE 9.4 ± 0.7 kcal/mol, Ea = 66.7 ± 2.1 kcal/mol

N#C[C@]12C[Si@@]1(N)[CH2:3][C@H:1]([NH2:2])C2 → N#C[C@]1(C[CH:1]=[NH:2])C[Si@@]1(N)[CH3:3] (rearrangement): broken C1–C3, N2–H4; formed C3–H4; ΔE 6.4 ± 0.7 kcal/mol, Ea = 93.8 ± 0.7 kcal/mol

C[C@@:1]1(C#[C:2]C#N)[C@H](Cl)C[O:3]1 → C[C:1]1=C=[C:2](C#N)[O:3]CC1Cl ([1,3] shift of a group): broken C1–O3; formed C2–O3; ΔE 5.3 ± 0.7 kcal/mol, Ea = 63.0 ± 0.7 kcal/mol

C[C@:1]1(C#CC#N)[O:2][CH2:3][C@H:4]1Cl → C[C:1](C#CC#N)=[O:2].Cl[CH:4]=[CH2:3] (retro-[2+2] cycloaddition): broken C1–C4, O2–C3; ΔE 6.2 ± 0.7 kcal/mol, Ea = 69.5 ± 0.7 kcal/mol

C[C@]1(C#CC#N)O[CH2:1][C@H:2]1[Cl:3] → CC1(C#CC#N)O[CH:1]=[CH:2]1.[ClH:3] (loss of hydrogen chloride): broken C1–H4, C2–Cl3; formed Cl3–H4; ΔE 21.8 ± 0.7 kcal/mol, Ea = 73.0 ± 0.7 kcal/mol

CCC(/N=C(/C)[NH2:2])=[CH:1]/Cl → CC/C(=N/C(C)=[NH:2])[CH2:1]Cl ([1,5] hydrogen shift): broken N2–H3; formed C1–H3; ΔE 4.4 ± 0.6 kcal/mol, Ea = 37.7 ± 0.6 kcal/mol

C/C(=N/[C:2](=C\Cl)[CH2:1]C)[NH2:3] → CC(N=[C:2]=CCl)=[NH:3].C[CH3:1] (loss of ethane): broken C1–C2, N3–H4; formed C1–H4; ΔE 43.3 ± 0.6 kcal/mol, Ea = 87.4 ± 0.7 kcal/mol

COP(C#CC(C)=[CH2:1])[SH:2] → COP(=C=C=C(C)[CH3:1])=[S:2] ([1,6] hydrogen shift): broken S2–H3; formed C1–H3; ΔE 11.4 ± 0.6 kcal/mol, Ea = 45.9 ± 0.6 kcal/mol

C=C(C)C#[C:1][P:2](OC)[SH:3] → C=C(C)C#[CH:1].CO[P:2]=[S:3] (fragmentation): broken C1–P2, S3–H4; formed C1–H4; ΔE 15.1 ± 0.6 kcal/mol, Ea = 50.9 ± 0.6 kcal/mol

C=C(C)[C:1]#C[P:2](S)[O:3][CH3:4] → C=C(C)[CH:1]=C=[P:2]S.[O:3]=[CH2:4] (loss of formaldehyde): broken P2–O3, C4–H5; formed C1–H5; ΔE 28.2 ± 0.6 kcal/mol, Ea = 52.1 ± 0.6 kcal/mol

CN1CC(N)=[C:1]=C([OH:2])C1 → CN1CC(N)=[CH:1]C(=[O:2])C1 ([1,3] hydrogen shift): broken O2–H3; formed C1–H3; ΔE -47.0 ± 0.7 kcal/mol, Ea = 20.6 ± 0.6 kcal/mol

CN1CC(O)=[C:2]=C([NH2:1])C1 → CN1CC(=[NH:1])[CH:2]=C(O)C1 ([1,3] hydrogen shift): broken N1–H3; formed C2–H3; ΔE -36.8 ± 0.6 kcal/mol, Ea = 33.8 ± 0.6 kcal/mol

CN1CC(N)=C=[C:1]([OH:2])[CH2:3]1 → CN(CC(N)=C=[C:1]=[O:2])[CH3:3] (rearrangement): broken C1–C3, O2–H4; formed C3–H4; ΔE -13.2 ± 0.6 kcal/mol, Ea = 67.1 ± 2.1 kcal/mol

C[C@@:1]1([F:2])[C@@H](Cl)C=CC[PH:3]1 → C[C:1]1=[P:3]CC=CC1Cl.[FH:2] (loss of hydrogen fluoride): broken C1–F2, P3–H4; formed F2–H4; ΔE 8.3 ± 0.6 kcal/mol, Ea = 52.1 ± 0.6 kcal/mol

C[C@]1(F)[PH:1]CC=C[C@@H:2]1[Cl:3] → C[C@]1(F)[P:1]2CC=C[C@H:2]12.[ClH:3] (loss of hydrogen chloride): broken P1–H4, C2–Cl3, C2–H5; formed P1–C2, C2–H4, Cl3–H5; ΔE 14.8 ± 0.6 kcal/mol, Ea = 61.9 ± 0.7 kcal/mol

C[C@:1]1(F)[PH:2]CC=C[C@@H:3]1Cl → C/[C:1](F)=[P:2]\C/C=C\[CH2:3]Cl (rearrangement): broken C1–C3, P2–H4; formed C3–H4; ΔE 21.7 ± 0.6 kcal/mol, Ea = 82.7 ± 2.1 kcal/mol

F[C@:2]1([CH3:1])[C@@H](Cl)C=CC[PH:3]1 → F[C:2]1=[P:3]CC=CC1Cl.[CH4:1] (loss of methane): broken C1–C2, P3–H4; formed C1–H4; ΔE 21.0 ± 0.6 kcal/mol, Ea = 111.6 ± 0.6 kcal/mol

FC1=C([CH2:1][Br:2])CCC[CH2:3]1 → FC1=[CH:3]CCCC1=[CH2:1].[BrH:2] (loss of hydrogen bromide): broken C1–Br2, C3–H4; formed Br2–H4; ΔE 19.0 ± 0.7 kcal/mol, Ea = 48.1 ± 0.7 kcal/mol

FC1=C(CBr)[CH2:1][CH2:2][CH2:3][CH2:4]1 → FC(C(CBr)=[CH2:1])=[CH2:4].[CH2:2]=[CH2:3] (retro-[4+2] cycloaddition): broken C1–C2, C3–C4; ΔE 48.1 ± 0.6 kcal/mol, Ea = 69.1 ± 0.6 kcal/mol

BrCC1=[C:2]([F:1])[CH2:3]CCC1 → BrCC1=[C:2]=[CH:3]CCC1.[FH:1] (loss of hydrogen fluoride): broken F1–C2, C3–H4; formed F1–H4; ΔE 55.5 ± 0.6 kcal/mol, Ea = 90.2 ± 0.6 kcal/mol

FC1=C(CBr)[CH2:1][CH2:2]C[CH2:3]1 → F/C(C(CBr)=[CH2:1])=[CH:3]/C[CH3:2] (rearrangement): broken C1–C2, C3–H4; formed C2–H4; ΔE 23.3 ± 0.6 kcal/mol, Ea = 102.2 ± 2.1 kcal/mol

C1=N/C(=C/N=[S:1])[CH2:2]C2NC=12 → C1=NC(/C=N\[SH:1])=[CH:2]C2NC=12 ([1,5] hydrogen shift): broken C2–H3; formed S1–H3; ΔE -12.1 ± 2.1 kcal/mol, Ea = 19.8 ± 2.1 kcal/mol

S=N/[CH:1]=[C:2]1\CC2C(=[C:4]=N1)[NH:3]2 → S=N[CH:1]1[C:2]23CC4C(=[C:4]2[N-]3)[NH+:3]41 (rearrangement): formed C1–N3, C2–C4; ΔE 39.3 ± 2.1 kcal/mol, Ea = 45.1 ± 2.1 kcal/mol

C(/N=[S:1])=[C:2]1/CC2N[C:3]2=[C:4]=N1 → C1=N[S:1][C@:3]23N[C@@H]2C[C@:2]12N=[C:4]23 (rearrangement): formed S1–C3, C2–C4; ΔE 28.8 ± 2.1 kcal/mol, Ea = 54.0 ± 2.1 kcal/mol

CO[CH2:3][CH:1](S)[CH:2]=[OH+] → CO[CH2:3][CH:2](O)[CH:1]=[SH+] ([1,2] shift of a group): broken C1–C3; formed C2–C3; ΔE 4.3 ± 0.5 kcal/mol, Ea = 20.6 ± 0.5 kcal/mol

CO[CH2:3][CH:1](C=[OH+])[SH:2] → CO[CH2:3][SH+:2]/[CH:1]=C\O ([1,2] shift of a group): broken C1–C3; formed S2–C3; ΔE 2.1 ± 0.5 kcal/mol, Ea = 23.3 ± 0.5 kcal/mol

CO[CH2:3][CH:1](C=[OH+])[SH:2] → C/[O+]=[CH:3]/[CH:1]=C\O.[SH2:2] (loss of hydrogen sulfide): broken C1–S2, C3–H4; formed S2–H4; ΔE -13.6 ± 0.5 kcal/mol, Ea = 70.3 ± 0.5 kcal/mol

CC1(C)C[CH2:1][S:2][SiH:3]1N → CC(C)(C[CH:1]=[S:2])[SiH2:3]N (rearrangement): broken C1–H4, S2–Si3; formed Si3–H4; ΔE 44.0 ± 0.6 kcal/mol, Ea = 72.4 ± 0.6 kcal/mol

CC1(C)C[CH2:1][S:2][SiH:3]1N → CC(C)(C[CH3:1])[Si:3](N)=[S:2] (rearrangement): broken C1–S2, Si3–H4; formed C1–H4; ΔE 0.4 ± 0.6 kcal/mol, Ea = 74.3 ± 0.6 kcal/mol

CC1(C)[SiH](N)[S:3][CH2:2][CH2:1]1 → CC(C)([SiH](N)[SH:3])[CH:1]=[CH2:2] (rearrangement): broken C1–H4, C2–S3; formed S3–H4; ΔE 15.1 ± 0.6 kcal/mol, Ea = 75.5 ± 0.6 kcal/mol

C[C:1]1(C)CCS[SiH:2]1[NH2:3] → C[CH:1](C)CCS[SiH:2]=[NH:3] (rearrangement): broken C1–Si2, N3–H4; formed C1–H4; ΔE 42.2 ± 0.6 kcal/mol, Ea = 84.9 ± 0.6 kcal/mol

CC1(C)C[CH2:1]S[SiH:2]1N → CC1(C)C[C@H:1]2S[Si@@:2]12N.[H:3][H:4] (loss of hydrogen): broken C1–H3, Si2–H4; formed C1–Si2, H3–H4; ΔE 54.4 ± 0.6 kcal/mol, Ea = 88.7 ± 0.6 kcal/mol

C[C:1]1([CH3:2])[SiH](N)SC[CH2:3]1 → C[C:1]([SiH](N)SC[CH3:3])=[CH2:2] (rearrangement): broken C1–C3, C2–H4; formed C3–H4; ΔE 17.5 ± 0.6 kcal/mol, Ea = 114.6 ± 0.6 kcal/mol